Loss of hydrogen cyanide, calculated barrier (gas phase, no zero-point energy; closed-shell steps only; from a machine-learned potential)

(barrier; kcal/mol)
CC(=O)N1C=N1>>C#N.CN=C=O  29 ± 1
C=CC(C)(N=C)C(C)=O>>C#N.C/C=C(\C)C(C)=O  40 ± 1
CC/C=C(C=N)/C(C)=N/C>>C#N.CC/C=C/C(C)=N/C  108 ± 2
CCN(CC)SCC=N>>C#N.CCN(CC)SC  102 ± 1
CC#CC(Cl)(C=N)[SiH2]OC>>C#N.CC#CC(Cl)[SiH2]OC  92 ± 1
CC(C=N)C(=O)CBr>>C#N.C/C=C(\O)CBr  41 ± 1
C=C(C)CCC(C)C=N>>C#N.C=C(C)CCCC  104 ± 2
C=N[C@@H]1C[C@H](C(=C)O)CC1=O>>C#N.C=C(O)C1CC=C(O)C1  55 ± 1
C=C(Cl)[C@@H](CC)[C@@H](S)C=N>>C#N.C=C(Cl)C(CC)CS  102 ± 1
C=NCC#COC(=S)CO>>C#N.C=C=COC(=S)CO  37 ± 1
CC#CC(Cl)(C=N)[SiH2]OC>>C#N.CC=C=C(Cl)[SiH2]OC  41 ± 1